Calculated reactions and barriers (gas phase, electronic energies; reactants and products apart; closed-shell steps only; machine-learned potential)

reactant: C1=C[C:2](=[O:1])CS1.C1SC([NH2:3])=[N:4]1
product: C1=C[C:2]([OH:1])([N:4]2CSC2=[NH:3])CS1
bonds: broken N3–H5; formed O1–H5, C2–N4
barrier: 43 ± 3 kJ/mol
reaction energy: -37 ± 3 kJ/mol

reactant: C1=CC(=[O:1])[CH2:2]S1.N[C:3]1=[N:4]CS1
product: N[C:3]1([O:1]c2ccs[cH:2]2)SC[NH:4]1
bonds: broken C2–H5; formed O1–C3, H5–N4
barrier: 77 ± 3 kJ/mol
reaction energy: -15 ± 3 kJ/mol

reactant: N[C:3]1=N[CH2:4]S1.O=C1CS[CH:2]=[CH:1]1
product: N[C@@:3]1([C@H:1]2C(=O)CS[CH2:2]2)N=[CH:4]S1
bonds: broken C4–H5; formed C1–C3, C2–H5
barrier: 159 ± 3 kJ/mol
reaction energy: -56 ± 3 kJ/mol

reactant: N[C:3]1=N[CH2:4]S1.O=C1CS[CH:2]=[CH:1]1
product: N[C@@:3]1([C@@H:2]2SCC(=O)[CH2:1]2)N=[CH:4]S1
bonds: broken C4–H5; formed C1–H5, C2–C3
barrier: 178 ± 3 kJ/mol
reaction energy: -62 ± 3 kJ/mol

reactant: C=C1N(C)C[C:1]1([CH3:2])[Cl:3]
product: C=C1N(C)C[C:1]1=[CH2:2].[ClH:3]
bonds: broken C1–Cl3, C2–H4; formed Cl3–H4
barrier: 237 ± 2 kJ/mol
reaction energy: 91 ± 2 kJ/mol

reactant: C=C1N(C)[CH2:1][C:2]1(C)[Cl:3]
product: C=C1N(C)[CH:1]=[C:2]1C.[ClH:3]
bonds: broken C1–H4, C2–Cl3; formed Cl3–H4
barrier: 237 ± 2 kJ/mol
reaction energy: 108 ± 2 kJ/mol

reactant: CC1(Cl)C[N:2](C)C1=[CH2:1]
product: CC1(Cl)C[NH+:2](C)C1=[CH-:1]
bonds: broken C1–H3; formed N2–H3
barrier: 346 ± 2 kJ/mol
reaction energy: 253 ± 2 kJ/mol

reactant: C/C([S:3][N:2]=[CH2:1])=[CH:4]\CN
product: CC(=[S:3])[CH2:4]CN.[CH:1]#[N:2]
bonds: broken C1–H5, N2–S3; formed C4–H5
barrier: 143 ± 2 kJ/mol
reaction energy: -25 ± 2 kJ/mol

reactant: C=NS/C(=C/[CH2:2][NH2:3])[CH3:1]
product: C=NSC(C=[CH2:2])=[CH2:1].[NH3:3]
bonds: broken C1–H4, C2–N3; formed N3–H4
barrier: 216 ± 2 kJ/mol
reaction energy: 54 ± 2 kJ/mol

reactant: NC/[CH:4]=C(/S[N:2]=[CH2:1])[CH3:3]
product: NC[CH:4]1C(=[CH2:3])S[NH:2][CH2:1]1
bonds: broken C3–H5; formed C1–C4, N2–H5
barrier: 279 ± 2 kJ/mol
reaction energy: -60 ± 2 kJ/mol

reactant: C=[C:1]=C=[C:2]1[C@H](C)[C@H:3]1[CH2:4]Cl
product: C=[CH:1]C#[C:2]C(C)/[CH:3]=[CH:4]/Cl
bonds: broken C2–C3, C4–H5; formed C1–H5
barrier: 181 ± 3 kJ/mol
reaction energy: -93 ± 3 kJ/mol

reactant: C=C=C=[C:1]1[C@H](C)[C@H:2]1[CH2:3]Cl
product: C=C=C=[CH:1]C(C)/[CH:2]=[CH:3]/Cl
bonds: broken C1–C2, C3–H4; formed C1–H4
barrier: 259 ± 3 kJ/mol
reaction energy: -53 ± 3 kJ/mol

reactant: C=C=C=[C:1]1[C@H](CCl)[C@H:2]1[CH3:3]
product: C=C=C=[CH:1]C(CCl)[CH:2]=[CH2:3]
bonds: broken C1–C2, C3–H4; formed C1–H4
barrier: 263 ± 3 kJ/mol
reaction energy: -47 ± 3 kJ/mol

reactant: C=C=C=C1[C@H](C)[C@H:1]1[CH2:2][Cl:3]
product: C=C=C=C1C(C)[C:1]1=[CH2:2].[ClH:3]
bonds: broken C1–H4, C2–Cl3; formed Cl3–H4
barrier: 294 ± 3 kJ/mol
reaction energy: 110 ± 3 kJ/mol

reactant: CC(C#[PH2:1])=[O:2].ClC1CN[C:4]1=[O:3]
product: CC(=C=[PH:1])[O:2][C@@:4]1([OH:3])NC[C@@H]1Cl
bonds: broken P1–H5; formed O2–C4, H5–O3
barrier: 4 ± 3 kJ/mol
reaction energy: -131 ± 3 kJ/mol

reactant: N#CC#C[CH:1]1[CH2:2][CH2:3][O:4]1
product: N#CC#C[CH:1]=[CH2:2].[CH2:3]=[O:4]
bonds: broken C1–O4, C2–C3
barrier: 220 ± 9 kJ/mol
reaction energy: 26 ± 2 kJ/mol

reactant: N#C[C:1]#C[CH:2]1C[CH2:3][O:4]1
product: N#C[CH:1]=C=[CH:2]C[CH:3]=[O:4]
bonds: broken C2–O4, C3–H5; formed C1–H5
barrier: 262 ± 2 kJ/mol
reaction energy: -93 ± 2 kJ/mol

reactant: N#CC#C[CH:1]1[CH2:2][CH2:3][O:4]1
product: N#CC#C[CH:1]=[O:4].[CH2:2]=[CH2:3]
bonds: broken C1–C2, C3–O4
barrier: 275 ± 2 kJ/mol
reaction energy: 46 ± 2 kJ/mol

reactant: N#CC#C[CH:1]1[CH2:2]C[O:3]1
product: N#CC#C/[CH:1]=[CH:2]/C[OH:3]
bonds: broken C1–O3, C2–H4; formed O3–H4
barrier: 373 ± 2 kJ/mol
reaction energy: -60 ± 2 kJ/mol

reactant: C/[CH:4]=C(/C1OCO[C:2]1=[CH2:1])[OH:3]
product: C[C@H:4]1C(=[O:3])[C@@H]2OCO[C@@:2]21[CH3:1]
bonds: broken O3–H5; formed C1–H5, C2–C4
barrier: 153 ± 2 kJ/mol
reaction energy: -17 ± 2 kJ/mol

reactant: O/[C:3](=C\[CH3:4])C1OCO[C:2]1=[CH2:1]
product: O[C@:3]1(C=[CH2:4])[C@@H]2OCO[C@@:2]21[CH3:1]
bonds: broken C4–H5; formed C1–H5, C2–C3
barrier: 255 ± 2 kJ/mol
reaction energy: 85 ± 2 kJ/mol

reactant: C=C1OCOC1/C([OH:1])=[CH:2]/C
product: C=C1OCOC1C(=[O:1])[CH2:2]C
bonds: broken O1–H3; formed C2–H3
barrier: 276 ± 2 kJ/mol
reaction energy: -37 ± 2 kJ/mol

reactant: C/C=C(\O)[CH:4]1C(=[CH2:1])O[CH2:2][O:3]1
product: C/C=C(O)/[CH:4]=C(/O[CH:2]=[O:3])[CH3:1]
bonds: broken C2–H5, O3–C4; formed C1–H5
barrier: 303 ± 9 kJ/mol
reaction energy: -60 ± 2 kJ/mol

reactant: C/C=C(\O)[CH:3]1OCO[C:2]1=[CH2:1]
product: C/C=C(\O)[C@@:3]12OCO[C@@H:2]1[CH2:1]2
bonds: broken C3–H4; formed C1–C3, C2–H4
barrier: 310 ± 2 kJ/mol
reaction energy: 64 ± 2 kJ/mol

reactant: C=C1OC[O:1][CH:2]1/C(O)=C/[CH3:3]
product: C=C(OC[OH:1])/[CH:2]=C(/O)C=[CH2:3]
bonds: broken O1–C2, C3–H4; formed O1–H4
barrier: 335 ± 2 kJ/mol
reaction energy: 36 ± 2 kJ/mol

reactant: CSC(C)[SH:3].Clc1n[c:2](=[O:1])o[pH]1
product: CS[C@H](C)[S:3][C@@:2]1([OH:1])N=C(Cl)PO1
bonds: broken S3–H4; formed O1–H4, C2–S3
barrier: 175 ± 4 kJ/mol
reaction energy: -14 ± 4 kJ/mol

reactant: CC(S)S[CH3:3].O=c1o[pH][c:2](Cl)[n:1]1
product: C[C@H](S)S[CH2:3][C@@:2]1(Cl)POC(=O)[NH:1]1
bonds: broken C3–H4; formed N1–H4, C2–C3
barrier: 331 ± 4 kJ/mol
reaction energy: -126 ± 4 kJ/mol